Computed reactions and barriers (gas phase, no zero-point energy; relative to separate molecules; machine-learned potential, ±0.7 kcal/mol)

CC1CO[PH:3]1.COC(N)[CH:1]=[NH:2] → CO[C@@H](N)[CH2:1][NH:2][P:3]1OC[C@H]1C (addition): broken P3–H4; formed C1–H4, N2–P3; barrier 24.3 kcal/mol, ΔE -37.1 kcal/mol

S=C=NC#C[C@@H:1]1[C@H:2]2[CH2:3][C@@:4]12Cl → S=C=NC#C/[CH:1]=[C:4](\Cl)[CH:2]=[CH2:3] (rearrangement): broken C1–C2, C3–C4; barrier 32.4 kcal/mol, ΔE -34.2 kcal/mol

S=C=NC#C[C@@H:1]1[C@H:2]2[CH2:3][C@@:4]12Cl → S=C=NC#C/[CH:1]=[CH:2]/[C:4](Cl)=[CH2:3] (rearrangement): broken C1–C4, C2–C3; barrier 36.9 kcal/mol, ΔE -34.2 kcal/mol